Substituent effects on [R]CSSCCF, calculated (gas phase, electronic energies; products apart; closed-shell steps only; lowest routes found; machine-learned potential)

R = isopropenyl: C=C(C)CSSCCF → C=C(C)CS.FCC=S

| R | barrier (kcal/mol) | reaction energy (kcal/mol) |
|---|---|---|
| H | 67.7 ± 0.4 | 30.5 ± 0.4 |
| phenyl | 70.6 ± 0.8 | 32.0 ± 0.8 |
| isopropenyl | 70.9 ± 0.6 | 31.1 ± 0.6 |
| propynyl | 71.2 ± 0.6 | 31.5 ± 0.6 |
| bromo | 72.5 ± 0.5 | 31.6 ± 0.5 |